Isomers by computed energy, kcal/mol (gas phase, no zero-point energy; best shapes found)

N#Cn1cccc1 < N#CC1C=CC=N1 < C1=CC2N=C2N=C1 < N#C/N=C/C1C=C1
0.0, 6.0 ± 0.5, 47.3 ± 0.5, 57.3 ± 0.5

C=NOC(=O)C(C)=O < C=C1OCNOC1=O < C=NOC(=O)C(=C)O
0.0, 6.8 ± 0.6, 8.8 ± 0.6

C/C=C(/C)C#CC(C)=O < C=C(C#CC(C)=O)CC < C=CC(C)C#CC(C)=O < C=C1/C(=C\C(C)=O)C1C < C=C(O)/C=C1\C(=C)C1C < C=C1C(=C=C(C)O)C1C < CC#CC1=C(CO)C1C
0.0, 3.3 ± 0.4, 7.5 ± 0.4, 14.3 ± 0.4, 25.0 ± 0.4, 41.0 ± 0.4, 45.8 ± 0.4

O=[N+]([O-])CC(O)(O)c1cccs1 < O=NOCC(O)(O)c1cccs1 < [O-]/[N+](O)=C\C(O)(O)c1cccs1 < O=NCC(O)(O)C1=CC=CS1=O
0.0, 2.1 ± 0.8, 14.5 ± 0.8, 34.4 ± 0.8